Calculated barriers (gas phase, electronic energies; ±0.03 eV)

C/C(Cl)=C\[C:1]1(O)[NH:2][CH2:3][O:4]1 → C/C(Cl)=C\[C:1](O)=[NH:2].[CH2:3]=[O:4] (retro-[2+2] cycloaddition): broken C1-O4, N2-C3; barrier 1.47 eV

C/C(Cl)=[CH:1]\[C:2]1([OH:3])NCO1 → C1N[C:2](=[O:3])O1.CC(Cl)=[CH2:1] (fragmentation): broken C1-C2, O3-H4; formed C1-H4; barrier 3.00 eV

---

CC(C)(O)/C(=C(\F)[S:2][NH2:3])[NH:1]C → CC(C)(O)/C(C(F)=[S:2])=[N:1]\C.[NH3:3] (loss of ammonia): broken N1-H4, S2-N3; formed N3-H4; barrier 1.45 eV

CN/[C:1](=C(/F)SN)[C:2](C)(C)[OH:3] → CN/[CH:1]=C(/F)SN.C[C:2](C)=[O:3] (loss of acetone): broken C1-C2, O3-H4; formed C1-H4; barrier 3.77 eV